Lowest calculated barriers found (electronic energies, gas phase; products apart; closed-shell steps only; ±3 kJ/mol)

reaction, barrier, reaction energy (kJ/mol)
CSc1coc(C)c1 -> C=C=C/C(=C\O)SC | 351 | +156
CSc1coc(C)c1 -> C=C1C=C(SC)CO1 | 368 | +51
CSc1coc(C)c1 -> C[C@H]1C=C2SC[C@@H]2O1 | 401 | +118
NC(CO)CC(=O)F -> F.NC1COC(=O)C1 | 151 | +6
NC(CO)CC(=O)F -> N[C@H]1CO[C@@](O)(F)C1 | 181 | +3
NC(CO)CC(=O)F -> F.O=C1CC(CO)N1 | 184 | +68
NC(CO)CC(=O)F -> N[C@H]1CO[C@](O)(F)C1 | 189 | +4
NC(CO)CC(=O)F -> NC(/C=C(\O)F)CO | 206 | +73
NC(CO)CC(=O)F -> F.NC(C=C=O)CO | 239 | +140
NC(CO)CC(=O)F -> C=C(N)CC(=O)F.O | 319 | +31
NC(CO)CC(=O)F -> C=O.NCCC(=O)F | 408 | +88
C=C(S)O[C@H]1CC[C@H](C)O1 -> C=C=S.C[C@H]1CC[C@H](O)O1 | 169 | +74
C=C(S)O[C@H]1CC[C@H](C)O1 -> CC(=O)S.CC1CC=CO1 | 171 | +10
C=C(S)O[C@H]1CC[C@H](C)O1 -> CC(=S)O[C@H]1CC[C@H](C)O1 | 199 | -64
C=C(S)O[C@H]1CC[C@H](C)O1 -> C=C(O)S.CC1CC=CO1 | 247 | +90
C=C(S)O[C@H]1CC[C@H](C)O1 -> C=CCCC(O)OC(=C)S | 286 | +59
C=C(S)O[C@H]1CC[C@H](C)O1 -> CC(CCC=O)CC(=O)S | 303 | -73
C=C(S)O[C@H]1CC[C@H](C)O1 -> C=C(S)OC(O)C/C=C/C | 337 | +52
C=C(S)O[C@H]1CC[C@H](C)O1 -> C#CS.C[C@H]1CC[C@H](O)O1 | 338 | +140
C=C(S)O[C@H]1CC[C@H](C)O1 -> C=C(S)O/C=C\CC(C)O | 359 | +75
NC(=O)C1CC(=O)NC1=O -> N=C(O)C1CC(=O)NC1=O | 206 | +64
NC(=O)C1CC(=O)NC1=O -> N=C=O.O=C1CC=C(O)N1 | 210 | +182
NC(=O)C1CC(=O)NC1=O -> [NH2+]=C(O)C1CC(=O)N=C1[O-] | 211 | +206
NC(=O)C1CC(=O)NC1=O -> NC(=O)C1CC(O)=NC1=O | 223 | +62
NC(=O)C1CC(=O)NC1=O -> O=C1C[C@H]2C(=O)N[C@@]2(O)N1 | 232 | +122
NC(=O)C1CC(=O)NC1=O -> NC(=O)C1CC(=O)N=C1O | 237 | +83
NC(=O)C1CC(=O)NC1=O -> N=C1O[C@]2(O)NC(=O)C[C@H]12 | 259 | +165
NC(=O)C1CC(=O)NC1=O -> N/C(O)=C1/CC(=O)NC1=O | 261 | +53
NC(=O)C1CC(=O)NC1=O -> [NH3+]/C([O-])=C1/CC(=O)NC1=O | 279 | +97
NC(=O)C1CC(=O)NC1=O -> NC(=O)C1=C(O)NC(=O)C1 | 324 | +48
NC(=O)C1CC(=O)NC1=O -> NC(=O)C1C=C(O)NC1=O | 346 | +103
NC(=O)C1CC(=O)NC1=O -> NC(=O)CC(=C=O)C(N)=O | 360 | +121
NC(=O)C1CC(=O)NC1=O -> N=C=O.O=C1CCC(=O)N1 | 374 | +78
NC(=O)C1CC(=O)NC1=O -> CC(C(N)=O)C(=O)N=C=O | 454 | +89
NC(=O)C1CC(=O)NC1=O -> NC(=O)CCC(=O)N=C=O | 462 | +81